Computed reactions and their energies (electronic energies, gas phase; machine-learned potential, ±2 kJ/mol)

reaction, reaction energy (kJ/mol)
OC1=CNCN=C1S>>OC1=CNCNC1=S  -63
OC1=CNCN=C1S>>OC1[CH-][NH+]=CN=C1S  58
OC1=CNCN=C1S>>OC1=C(S)NCN=C1  -3
OC1=CNCN=C1S>>OC1=C(S)N=CNC1  -32